Calculated reaction energies (gas phase, no zero-point energy; reactants and products apart; closed-shell steps only; from a machine-learned potential)

Reactions of O=C=C1C=C(P)[C@H]2O[C@@]12F

| product | reaction energy (kcal/mol) |
|---|---|
| O=C=C=C/C(P)=C\C(=O)F | -8.1 ± 0.7 |
| O=C1OC2C(P)=CC1=C2F | 55.4 ± 2.1 |

Reactions of CSC(C)(C)P(C)CP

| product | reaction energy (kcal/mol) |
|---|---|
| C=C(C)P(C)CP.CS | 22.6 ± 0.6 |
| CSP(CP)C(C)(C)C | -11.1 ± 0.6 |

Reactions of C=C(C)CS.CCCSCS

| product | reaction energy (kcal/mol) |
|---|---|
| CCCSCSC(C)(C)CS | -22.3 ± 0.8 |
| CCCSCSCC(C)CS | -21.9 ± 0.8 |
| CCC(SCS)C(C)(C)CS | -20.0 ± 0.8 |
| CC(CSCS)C(C)(C)CS | -19.7 ± 0.8 |

Reactions of C=C(Cl)/C(S)=[S+]\[BH2-]CCCBr

| product | reaction energy (kcal/mol) |
|---|---|
| C/C(Cl)=C(/S)SBCCCBr | -38.4 ± 0.8 |